Calculated reactions, lowest barriers found (electronic energies, gas phase; products apart; closed-shell steps only; machine-learned potential)

reaction, barrier, reaction energy (kcal/mol)
C[C@H](CO)CC[C@@H](C)F -> C=CCCC(C)CO.F | 60.6 ± 0.6 | 17.6 ± 0.6
C[C@H](CO)CC[C@@H](C)F -> C/C=C/CC(C)CO.F | 60.8 ± 0.6 | 14.4 ± 0.6
C[C@H](CO)CC[C@@H](C)F -> C=C(C)CCC(C)F.O | 73.3 ± 0.6 | 9.1 ± 0.6
C[C@H](CO)CC[C@@H](C)F -> C=O.CCCCC(C)F | 91.2 ± 0.6 | 18.8 ± 0.6
C[C@H](CO)CC[C@@H](C)F -> C=CF.CCC(C)CO | 119.7 ± 0.7 | 28.3 ± 0.6
C[C@]1(Cl)O[C@H]1C=O -> CC(=O)C(Cl)C=O | 45.2 ± 0.5 | -19.5 ± 0.5
C[C@]1(Cl)O[C@H]1C=O -> CC1(Cl)OC=CO1 | 47.9 ± 0.5 | -11.8 ± 0.6
C[C@]1(Cl)O[C@H]1C=O -> CC(Cl)(C=O)C=O | 55.4 ± 2.1 | -16.6 ± 0.5
C[C@]1(Cl)O[C@H]1C=O -> C=C(Cl)C(O)C=O | 65.8 ± 0.5 | -9.4 ± 0.5
C[C@]1(Cl)O[C@H]1C=O -> CC1(Cl)O/C1=C/O | 71.7 ± 0.5 | 20.6 ± 0.5
C[C@]1(Cl)O[C@H]1C=O -> CC(O)(Cl)C=C=O | 75.1 ± 2.1 | -15.0 ± 0.5